Calculated reactions (electronic energies, gas phase; relative to separate molecules; closed-shell steps only)

CN[CH2:1][C:2]1(NC)C[CH2:3]1 → CN/[CH:1]=[C:2](\C[CH3:3])NC (rearrangement): broken C1–H4, C2–C3; formed C3–H4; barrier 3.12 ± 0.09 eV

CN[CH2:1]C1([NH:2]C)CC1 → CN[CH-:1]C1([NH2+:2]C)CC1 ([1,3] hydrogen shift): broken C1–H3; formed N2–H3; barrier 3.22 ± 0.02 eV

CNC[C:1]1([NH:2][CH3:3])C[CH2:4]1 → CNC[C:1](C[CH2:4][CH3:3])=[NH:2] (rearrangement): broken C1–C4, N2–C3; formed C3–C4; barrier 3.49 ± 0.09 eV

CN[C:3]1([CH2:2][NH:1]C)CC1 → CN[CH:3]1CC1.C[N:1]=[CH2:2] (fragmentation): broken N1–H4, C2–C3; formed C3–H4; barrier 4.46 ± 0.03 eV

C1N2C(=[O:1])[NH:2]N12.OC1([CH:4]=[NH:3])CC1 → OC1([CH:4]([O:1]C2=[N:2]N3CN23)[NH2:3])CC1 (addition): broken N2–H5; formed O1–C4, H5–N3; barrier 0.74 ± 0.04 eV

N=CC1(O)CC1.O=C1N2C[N:2]2[NH:1]1 → N=CC1(O)CC1.[O-]C1=[N:1][NH+:2]2CN12 (hydrogen shift, carried by another molecule): broken N1–H3; formed N2–H3; barrier 1.53 ± 0.04 eV

N=C[C:2]1(O)[CH2:3][CH2:4]1.O=C1N2CN2[NH:1]1 → N=C/[C:2](O)=[CH:4]\[CH3:3].O=C1N2CN2[NH:1]1 (exchange): broken N1–H5, C2–C3, C4–H6; formed N1–H6, H5–C3; barrier 1.69 ± 0.04 eV

CC(/C=[CH:1]\C)=[N:2]\CC(C)F → CC1=C[C@H:1](C)[N:2]1C[C@H](C)F (ring closure (ring of 4)): formed C1–N2; barrier 2.12 ± 0.03 eV

C/C=C\C(C)=N\[CH2:1][CH:2](C)[F:3] → C\C=C/C(C)=N/[CH:1]=[CH:2]/C.[FH:3] (loss of hydrogen fluoride): broken C1–H4, C2–F3; formed F3–H4; barrier 2.57 ± 0.03 eV

C/C=C\C(C)=N\C[CH:1]([CH3:2])[F:3] → C/C=C\C(C)=N\C[CH:1]=[CH2:2].[FH:3] (loss of hydrogen fluoride): broken C1–F3, C2–H4; formed F3–H4; barrier 2.87 ± 0.03 eV

C/C=C\[C:1](C)=N\[CH2:2][CH:3](F)[CH3:4] → C/C=C\[CH:1](C)N=[CH2:2].F[CH:3]=[CH2:4] (fragmentation): broken C2–C3, C4–H5; formed C1–H5; barrier 2.95 ± 0.03 eV

CC(/C=[CH:1]\C)=N\[CH2:2]C(C)F → CC(=C/[CH2:1]C)/N=[CH:2]/C(C)F ([1,5] hydrogen shift): broken C2–H3; formed C1–H3; barrier 3.02 ± 0.09 eV

CC(F)C/N=[C:2](/C=C\[CH3:1])[CH3:3] → CC(F)CN=[C:2]=CC=[CH2:1].[CH4:3] (loss of methane): broken C1–H4, C2–C3; formed C3–H4; barrier 3.84 ± 0.03 eV